Substituent effects on [R]C(=O)CCC(=O)S, computed (gas phase, electronic energies; closed-shell steps only; lowest routes found; ±2 kJ/mol)

R = amino: NC(=O)CCC(=O)S → NC1=CCC(O)(S)O1

barrier, kJ/mol
O=C([SiH3])CCC(=O)S → OC1(S)CC=C([SiH3])O1: 191
N#CCC(=O)CCC(=O)S → N#CCC1=CCC(O)(S)O1: 198
O=CCCC(=O)S → OC1(S)CC=CO1: 205
NCC(=O)CCC(=O)S → NCC1=CCC(O)(S)O1: 214
O=C(F)CCC(=O)S → OC1(S)CC=C(F)O1: 229
NC(=O)CCC(=O)S → NC1=CCC(O)(S)O1: 234